Easiest reactions found, calculated (gas phase, no zero-point energy; relative to the pair in contact; products in contact; machine-learned potential, ±3 kJ/mol)

reaction, barrier, reaction energy (kJ/mol)
CC(Cl)c1ccc(C(F)(F)F)cc1.[F-] -> C=Cc1ccc(C(F)(F)F)cc1.F.[Cl-] | 53 | -58
CC(Cl)c1ccc(C(F)(F)F)cc1.[F-] -> CC(F)c1ccc(C(F)(F)F)cc1.[Cl-] | 56 | -99
CC(=O)CC(C)Cl.[F-] -> C=C([O-])CC(C)Cl.F | 21 | 2
CC(=O)CC(C)Cl.[F-] -> CC(=O)CC(C)F.[Cl-] | 71 | -98